Calculated reactions and barriers (gas phase, no zero-point energy; products apart; machine-learned potential, ±3 kJ/mol)

N[C@H]1C([CH2:1][O:2][F:3])=CCN[C@H]1O → N[C@H]1C([CH:1]=[O:2])=CCN[C@H]1O.[FH:3] (loss of hydrogen fluoride): broken C1-H4, O2-F3; formed F3-H4; barrier 165 kJ/mol, energy change -335 kJ/mol

N[C@H]1C(COF)=CC[NH:1][C@H:2]1[OH:3] → NC(/C(=C\C[NH2:1])COF)[CH:2]=[O:3] (rearrangement): broken N1-C2, O3-H4; formed N1-H4; barrier 168 kJ/mol, energy change +64 kJ/mol

N[C@H]1C(COF)=CC[NH:1][C@H:2]1[OH:3] → NC1C(COF)=CC[N:1]=[CH:2]1.[OH2:3] (loss of water): broken N1-H4, C2-O3; formed O3-H4; barrier 213 kJ/mol, energy change +51 kJ/mol